[1,3] hydrogen shift, calculated (gas phase, electronic energies; closed-shell steps only)

(reaction energy, barrier; kcal/mol)
- CCN(S)N(CC)CF → CCN([S-])[NH+](CC)CF: 26.1 ± 0.6, 33.1 ± 0.6
- [O-]CCO → O[CH-]CO: 33.8 ± 0.2, 49.4 ± 0.2
- COC/C=C(\N)[O-] → COCCC(=N)[O-]: -9.7 ± 0.5, 42.8 ± 0.5
- C=C1C(=N)COC1C → C=C1C(N)=COC1C: -1.6 ± 0.6, 77.0 ± 0.6
- CNCC(=O)CON → CN/C=C(/O)CON: 10.7 ± 0.6, 69.6 ± 0.6
- N=C1CCN2CC2C1 → NC1=CCN2CC2C1: -0.1 ± 0.6, 65.9 ± 0.6